[1,3] shift of a group, calculated (gas phase, electronic energies; closed-shell steps only; ±0.6 kcal/mol)

reaction energy in kcal/mol
C[BH2-]N(C#[O+])CC(C)C>>BN(CC(C)C)C(C)=O  -32.9
CC(=O)C([SiH3])Cl>>C/C(=C\Cl)O[SiH3]  -9.8
BN1CCC(=C)C1F>>C=C1C=[N+]([BH2-]F)CC1  -19.2
NCSC#CN(N)P>>NCC(=C=S)N(N)P  -10.5
BN1CCC(=C)C1F>>BN1C=C(CF)CC1  1.0
CCN(O)C(=O)S>>CCO/C(S)=N/O  14.3